Hydrogen shift, calculated (electronic energies, gas phase; closed-shell steps only; machine-learned potential, ±0.6 kcal/mol)

(reaction energy; kcal/mol)
- O=c1ccs[nH]1 → [O-]C1=N[S+]=CC1: 26.0
- C[C@@H]1NCC[C@H]1Cl → CC1[NH2+]CC[C-]1Cl: 63.4
- BC1=CC(C)(C)O[SiH2]C1 → BC1=CC(C)(C)[OH+][SiH2][CH-]1: 66.2
- CC1=CCC(=N)NC1=O → CC1=C([O-])[NH2+]C(=N)C=C1: 39.1
- N=C1NCCO1 → N=C1[NH2+]C[CH-]O1: 78.2
- CC[C@@H]1N[C@@H](NS)CO1 → CC[C@@H]1[NH2+][C@@H](NS)[CH-]O1: 71.3
- CCC1=CON(CC)C1 → CCC1=C[OH+]N(CC)[CH-]1: 81.0
- CC(=C=C=CN)CC1COC1 → CC(=C=C=CN)C[C-]1C[OH+]C1: 86.3
- C=NC1(C(C)C)CN(C)O1 → C=NC1(C(C)C)[CH-]N(C)[OH+]1: 89.4